Calculated reactions, lowest barriers found (gas phase, no zero-point energy; reactants and products apart; ±3 kJ/mol)

reaction, barrier, reaction energy (kJ/mol)
CC1=CSSC1.CNCCC=O >> CN(CCC=O)C1(C)CSSC1  195  -51
CC(C)(F)C(C)(O)SCN >> CC(=O)C(C)(C)F.[NH3+]C[S-]  99  +144
CC(C)(F)C(C)(O)SCN >> C=N.CC(C)(F)C(C)(O)S  212  +92
CC(C)(F)C(C)(O)SCN >> CC(O)(F)C(C)(C)SCN  252  -8
CC(C)(F)C(C)(O)SCN >> C=C(C)C(C)(O)SCN.F  264  +82
CC(C)(F)C(C)(O)SCN >> C=C(SCN)C(C)(C)F.O  309  +77
CC(C)(F)C(C)(O)SCN >> C[C-]([S+](O)CN)C(C)(C)F  335  +186